Loss of carbon dioxide: 12 computed examples (gas phase, electronic energies; products apart; closed-shell steps only; ±0.6 kcal/mol)

(barrier, reaction energy; kcal/mol)
O=C(O)C(Br)CCOC(F)(F)F → FC(F)(F)OCCCBr.O=C=O: 76, -8
O=C(O)CCC(Br)C1CCC1 → CCC(Br)C1CCC1.O=C=O: 80, -2
O=C(O)C(Br)CCC1CC1 → BrCCCC1CC1.O=C=O: 75, -7
O=C(O)CCSCO → CCSCO.O=C=O: 80, -6
C=CCCC(C=C)C(=O)O → C=CCC/C=C/C.O=C=O: 44, -7
O=C=C1C(=O)ON2CC12 → C=NC=C=C=O.O=C=O: 39, -28
C=C[C@H](C[C@H](C=C)C(=O)O)OC → C=CC(C/C=C/C)OC.O=C=O: 43, -7
CCC(Br)C(=O)O → CCCBr.O=C=O: 75, -7
CCC(Br)CC(=O)O → CCC(C)Br.O=C=O: 76, -6
O=C(O)CCCCBr → CCCCBr.O=C=O: 79, -4
C=C[C@@H](CC(=O)O)C[C@H](O)C=C → C=C[C@@H](C)C[C@H](O)C=C.O=C=O: 75, -4
NC(=O)CCC(Br)CC(=O)O → CC(Br)CCC(N)=O.O=C=O: 77, -7